Easiest reactions found, calculated (gas phase, no zero-point energy; reactants and products apart; closed-shell steps only; ±3 kJ/mol)

reaction, barrier, reaction energy (kJ/mol)
CC1=C(S)CS1.NCCN=C=O>>CC1(C(=O)NCCN)SCC1=S,92,-89
CC1=C(S)CS1.NCCN=C=O>>CC1(/C(O)=N\CCN)SCC1=S,153,-11
CC1=C(S)CS1.NCCN=C=O>>CC1(N(C=O)CCN)SCC1=S,206,-34
CC(=O)NC(=S)CCCO>>CC(=O)/N=C(/S)CCCO,163,47
CC(=O)NC(=S)CCCO>>CC(=O)N/C(S)=C/CCO,269,47
CC(=O)NC(=S)CCCO>>C=C=O.N=C(S)CCCO,278,177
CC(=O)NC(=S)CCCO>>C=CCC(=S)NC(C)=O.O,325,53
CC(=O)NC(=S)CCCO>>C=C=O.NC(=S)CCCO,331,125
C#CC1=C(C)N1.CC(C)C1=NC1=O>>C#CC(=N)[C-](C)/[O+]=C1N=C/1C(C)C,66,19
C=C=CC(C)(CN)CS>>C#CC.C/C(=C/N)CS,236,76
C=C=CC(C)(CN)CS>>C#CC.C=C(CN)CS,250,101
C=C=CC(C)(CN)CS>>CC1=CC(C)(CN)CS1,258,-147
C=C=CC(C)(CN)CS>>C=C=CC(C)CN.C=S,334,122